Isomers by computed energy, kcal/mol (gas phase, electronic energies; best shapes found; from a machine-learned potential)

isomer,energy
CNCNC(C)(O)CCCl,0.0
COC(C)(CCCl)NCN,6.2 ± 0.7
COC(CCCl)CNCN,10.7 ± 0.7

isomer,energy
CCC1(Cl)CON=C1C,0.0
C=C1NOCC1(Cl)CC,19.2 ± 0.6
CC/C(CCl)=C(\C)N=O,25.0 ± 0.6
CC[C@]12CON1[C@@]2(C)Cl,44.7 ± 0.6

isomer,energy
C#CC(=O)ON=C,0.0
C=NOC=C=C=O,5.2 ± 0.5
C#CC(=O)/C=N\O,6.2 ± 0.5
C#C/C(O)=C/N=O,15.8 ± 0.5
C#C/C(O)=C\N=O,19.0 ± 2.1
C#CC(=O)CN=O,19.8 ± 0.5

isomer,energy
FC(Br)c1nnsn1,0.0
F[S+]1N=N/C(=C/Br)[N-]1,35.7 ± 0.6
F[C@]12N=NSN1[C@@H]2Br,41.3 ± 0.6
FN1SN=N/C1=C/Br,71.4 ± 0.6